Reactions found by calculation (gas phase, no zero-point energy; relative to separate molecules)

C[S:1](CC(=O)OO)=[O:2].O=CO[OH:3]>>C[S:1](CC(=O)OO)([OH:2])[O:3]OC=O
broken O3–H4; formed S1–O3, O2–H4
activation energy 18.5 ± 0.8 kcal/mol, reaction energy 13.8 ± 0.9 kcal/mol

CS([CH2:1]C(=O)OO)=[O:2].OO[CH:4]=[O:3]>>C[S+](/[CH:1]=C(\[O-])OO)[O:2][CH:4](OO)[OH:3]
broken C1–H5; formed O2–C4, H5–O3
activation energy 32.9 ± 0.9 kcal/mol, reaction energy 13.3 ± 0.8 kcal/mol

O=C(CS([CH3:1])=[O:2])OO.OO[CH:4]=[O:3]>>O=C(C[S+]([CH2-:1])[O:2][CH:4](OO)[OH:3])OO
broken C1–H5; formed O2–C4, H5–O3
activation energy 41.2 ± 0.9 kcal/mol, reaction energy 25.3 ± 0.8 kcal/mol

CC(=O)O[OH:1].OO[CH:3]=[O:2]>>CC(=O)O[O:1][CH:3](OO)[OH:2]
broken O1–H4; formed O1–C3, H4–O2
activation energy 38.8 ± 0.4 kcal/mol, reaction energy -0.3 ± 0.4 kcal/mol

C[C:2]#[C:1]CC(=O)OO.c1cc[cH:4]c([OH:3])c1>>C/[C:2](=[CH:1]\CC(=O)OO)[CH:4]1C=CC=CC1=[O:3]
broken O3–H5; formed C1–H5, C2–C4
activation energy 38.7 ± 0.6 kcal/mol, reaction energy -17.1 ± 0.6 kcal/mol